Computed reactions and their energies (electronic energies, gas phase; products apart; closed-shell steps only; ±3 kJ/mol)

reactant: C=NCC1=CCC1(C)O
product: C=C/C(CN=C)=C(\C)O
reaction energy: -51 kJ/mol

reactant: C=NCC1=CCC1(C)O
product: CC12CC=C1CNCO2
reaction energy: -24 kJ/mol

reactant: C=NCC1=CCC1(C)O
product: C[C@@]1(O)C[C@H]2CN=C[C@H]21
reaction energy: -105 kJ/mol

reactant: C=NCC1=CCC1(C)O
product: C=NC/C(=C/C)C(C)=O
reaction energy: -74 kJ/mol

reactant: CP[C@@H](C)[C@@H](C)[C@H](C)O
product: C=C[C@H](C)[C@H](C)PC.O
reaction energy: 63 kJ/mol

reactant: CP[C@@H](C)[C@@H](C)[C@H](C)O
product: CC=O.CCC(C)PC
reaction energy: 56 kJ/mol

reactant: C=C(/C=N\S)S/C=N\OC
product: C=C(/C=N\S)S[C]NOC
reaction energy: 130 kJ/mol